Calculated reactions, lowest barriers found (electronic energies, gas phase; relative to the pair in contact; products in contact; ±0.03 eV)

**C=[N+]([O-])[O-].CC(Cl)CF**
- C=[N+]([O-])OC(C)CF.[Cl-]: barrier 1.04 eV, ΔE -0.13 eV
- CC(CF)C[N+](=O)[O-].[Cl-]: barrier 1.08 eV, ΔE -1.39 eV
- C/C=C\F.C=[N+]([O-])O.[Cl-]: barrier 1.34 eV, ΔE -0.18 eV
- C=CCF.C=[N+]([O-])O.[Cl-]: barrier 1.34 eV, ΔE +0.20 eV
- C/C=C\F.C[N+](=O)[O-].[Cl-]: barrier 1.41 eV, ΔE -0.61 eV
- C/C=C/F.C=[N+]([O-])O.[Cl-]: barrier 1.41 eV, ΔE -0.06 eV
- C=CCF.C[N+](=O)[O-].[Cl-]: barrier 1.41 eV, ΔE -0.29 eV
- C[C-](Cl)CF.C[N+](=O)[O-]: barrier 1.51 eV, ΔE +1.41 eV
- C=[N+]([O-])OCC(C)Cl.[F-]: barrier 1.63 eV, ΔE +0.49 eV